Computed reactions and barriers (gas phase, no zero-point energy; products apart; machine-learned potential)

C=[C:1]=C(CN[PH2:2])/C(C)=[CH:3]\ON → C=[CH:1]C1=C(C)[CH:3](ON)[PH:2]NC1 (rearrangement): broken P2–H4; formed C1–H4, P2–C3; barrier 167 ± 3 kJ/mol; ΔE = -132 ± 3 kJ/mol

C/[C:1](=C/[S:2][CH2:3][OH:4])C[SiH2]F → C[CH:1](C=[S:2])C[SiH2]F.[CH2:3]=[O:4] (loss of formaldehyde): broken S2–C3, O4–H5; formed C1–H5; barrier 170 ± 3 kJ/mol; ΔE = 96 ± 3 kJ/mol

C/C(=C/[S:1][CH2:2][OH:3])C[SiH2]F → C/C(=C/[SH:1])C[SiH2]F.[CH2:2]=[O:3] (loss of formaldehyde): broken S1–C2, O3–H4; formed S1–H4; barrier 224 ± 3 kJ/mol; ΔE = 82 ± 3 kJ/mol

C/C(=C/[S:1][CH2:2]O)[CH2:3][SiH2]F → C/C(C=[S:1])=[CH:3]\[SiH2]F.O[CH3:2] (loss of methanol): broken S1–C2, C3–H4; formed C2–H4; barrier 256 ± 9 kJ/mol; ΔE = 99 ± 3 kJ/mol